Calculated reactions, lowest barriers found (gas phase, no zero-point energy; reactants and products apart; from a machine-learned potential)

product, reaction energy, barrier (kcal/mol)

Start: C1CC2=C(O1)P2.N[SiH2]C(N)N
N[SiH2][C@H](N)[NH2+][C@]12OCC[C-]1P2	-1.9 ± 0.8	5.0 ± 0.8
NC(N)[SiH](N)C1=C(P)OCC1	-75.7 ± 0.8	19.9 ± 0.8
NC(N)[Si@H](N)[C@]12OCC[C@H]1P2	-68.0 ± 0.8	22.1 ± 0.8


Start: C=C(O)C(C)(C)C=C=O
C=C1OC(=O)CC1(C)C	-31.7 ± 0.4	44.3 ± 0.4
CC1(C)CC(=O)CC1=O	-32.9 ± 0.4	46.3 ± 0.4
C=C1OC(O)=CC1(C)C	-7.8 ± 0.4	48.0 ± 0.4
CC1(C)CC(=O)C=C1O	-31.8 ± 0.4	52.4 ± 0.4
CC(=O)C(C)(C)C=C=O	-11.7 ± 0.4	57.4 ± 0.4
CC1(C)C(=O)CC1C=O	-9.5 ± 0.4	59.4 ± 0.4
C=C=O.CC(C)C=C=O	16.7 ± 0.4	91.4 ± 0.4


Start: C=N/C(=C(\N)Br)C1(C)CS1
C=[NH+][C-](C(=N)Br)C1(C)CS1	13.9 ± 0.8	25.2 ± 0.7
C/N=C(\C(=N)Br)C1(C)CS1	-2.7 ± 0.7	34.0 ± 0.7
CC1=C(C(=[NH2+])Br)[N-]CSC1	20.2 ± 2.2	36.5 ± 0.9
Br.C=NC(=C=N)C1(C)CS1	29.2 ± 0.7	40.9 ± 0.8
C=N/C(C(=N)Br)=C(/C)CS	-1.2 ± 0.7	44.9 ± 0.7


Start: C/C(=C/CF)C(C)(N)C=O
C[C@@]1(/C=C\F)[C@H](O)[C@]1(C)N	11.9 ± 0.7	45.7 ± 0.7
C/C(=C/CF)[C@]1(C)N[C@H]1O	12.9 ± 0.7	60.8 ± 0.7
C/C(N)=C(C)/C=C\F.C=O	21.1 ± 0.7	62.6 ± 0.7
C[C@@]1(C=O)N[C@]1(C)CCF	3.9 ± 0.7	73.7 ± 0.7
C[C@@]1(/C=C\F)OC[C@]1(C)N	14.4 ± 0.7	75.2 ± 0.7
C=C1[C@H](CF)OC[C@@]1(C)N	-2.3 ± 0.7	79.6 ± 2.1
C=O.CC(=N)/C(C)=C\CF	19.4 ± 0.7	84.1 ± 0.7


Start: C/C=C1\OC(=S)C(C)N(C)O1
C=NC(C)C(=S)OC(=O)CC	-42.1 ± 0.8	22.1 ± 0.8


Start: C=CC(C)(N=O)N=C=O
CC1=NC(=O)CC1N=O	-7.5 ± 0.6	44.5 ± 2.1
C/C(=C\COC#N)N=O	26.9 ± 0.6	48.6 ± 0.7
C/C(=C/COC#N)N=O	27.1 ± 0.6	50.3 ± 0.6
C=CC(=C)N=O.N#CO	44.8 ± 0.6	64.5 ± 0.6
C=C=C(C)N=O.N#CO	53.3 ± 0.6	76.7 ± 0.6
CC1(N=O)C=CC(O)=N1	-1.1 ± 0.6	84.3 ± 0.6
C#C.C/C(N=O)=N\C=O	60.0 ± 0.7	90.2 ± 0.7


Start: C=NC(C)CN.CC/C=C/CF
C/C=C/[C@H](CF)CN[C@@H](C)CN	-19.5 ± 0.8	32.6 ± 0.8
CCC(CCF)C/N=C(/C)CN	-24.9 ± 0.8	34.0 ± 0.8
CC[C@H](/C=N/[C@@H](C)CN)CCF	-27.7 ± 0.8	54.3 ± 2.2


Start: C#C[C@](C)(N[C@@H](C)N)OC
C=C=C(C)NC(C)N.C=O	8.3 ± 0.7	40.0 ± 0.7
C#CC(C)(/N=C/C)OC.N	11.7 ± 0.7	49.3 ± 0.7
C#C/C(C)=N\C(C)N.CO	12.1 ± 0.7	49.6 ± 0.7
C=C=C(C)OC.CC(=N)N	0.9 ± 0.7	51.4 ± 0.7
C#CC(=C)NC(C)N.CO	15.3 ± 0.7	56.4 ± 0.7